Calculated relative energies of isomers, eV (gas phase, electronic energies; best shapes found; from a machine-learned potential, ±0.03 eV)

isomer,energy
N/N=C1/CSN1,0.00
N=C1CSN1N,0.01
NNC12[CH-][S+]1N2,0.71

isomer,energy
C#CSC1(C)CCNCC1=O,0.00
C#CSC1(C)CCNC=C1O,0.29
C[C@]12S[C]C[C@@H]1CNCC2=O,0.57
C#CS[C@]1(C)CCN2C[C@@]21O,0.91
C#CSC(=C)CCNCC=O,1.21